Lowest calculated barriers found (gas phase, electronic energies; relative to separate molecules; products apart, ions in contact; closed-shell steps only)

{
 "reactant": "C#CC(C)N=C.O=C=C=C(O)Br",
 "reactions_kcal_mol": [
  {
   "product": "C=NC(C)C(=C)C(=C=O)C(=O)Br",
   "barrier": 16,
   "reaction_energy": -67,
   "error": 1,
   "type": "addition"
  },
  {
   "product": "C=NC(C)=C=CC(=O)/C=C(/O)Br",
   "barrier": 35,
   "reaction_energy": -40,
   "error": 1,
   "type": "addition"
  },
  {
   "product": "C=NC(C)=C=CC(=O)/C=C(\\O)Br",
   "barrier": 37,
   "reaction_energy": -52,
   "error": 1,
   "type": "addition"
  }
 ]
}

{
 "reactant": "C/C(=C/Br)NO.CPOC(=O)Cl",
 "reactions_kcal_mol": [
  {
   "product": "CPOC(O)(Cl)ON/C(C)=C\\Br",
   "barrier": 41,
   "reaction_energy": -2,
   "error": 1,
   "type": "addition"
  },
  {
   "product": "CPO[C@H](Cl)O[C@H](Br)/C(C)=N/O",
   "barrier": 54,
   "reaction_energy": -3,
   "error": 1,
   "type": "addition"
  },
  {
   "product": "C=C(NO)[C@H](Br)O[C@H](Cl)OPC",
   "barrier": 59,
   "reaction_energy": 9,
   "error": 1,
   "type": "addition"
  }
 ]
}

{
 "reactant": "CC1=C(O)CC(F)NC1",
 "reactions_kcal_mol": [
  {
   "product": "CC1=C(O)CC=NC1.F",
   "barrier": 39,
   "reaction_energy": 12,
   "error": 1,
   "type": "loss of hydrogen fluoride"
  },
  {
   "product": "CC1=C(O)C=CNC1.F",
   "barrier": 40,
   "reaction_energy": 14,
   "error": 1,
   "type": "loss of hydrogen fluoride"
  },
  {
   "product": "C[C@H]1CN[C@@H](F)CC1=O",
   "barrier": 69,
   "reaction_energy": -7,
   "error": 1,
   "type": "[1,3] hydrogen shift"
  },
  {
   "product": "C=C(O)C(C)C/N=C/F",
   "barrier": 80,
   "reaction_energy": 17,
   "error": 1
  },
  {
   "product": "CC1=C=CC(F)NC1.O",
   "barrier": 93,
   "reaction_energy": 59,
   "error": 1,
   "type": "loss of water"
  },
  {
   "product": "CC(=C=O)CNC(C)F",
   "barrier": 96,
   "reaction_energy": 14,
   "error": 1
  }
 ]
}

{
 "reactant": "O=[N+]([O-])/C=C\\O.O=[N+]([O-])O",
 "reactions_kcal_mol": [
  {
   "product": "O=[N+]([O-])OC(O)/C=[N+](/[O-])O",
   "barrier": 22,
   "reaction_energy": 2,
   "error": 1,
   "type": "addition"
  },
  {
   "product": "O=[N+]([O-])[C@H]1ON(O)O[C@H]1O",
   "barrier": 38,
   "reaction_energy": -3,
   "error": 1,
   "type": "[3+2] cycloaddition"
  }
 ]
}

{
 "reactant": "C=CO/N=C/C.FC1=NN2CC12",
 "reactions_kcal_mol": [
  {
   "product": "C/C=N/OC(C)N1C(F)=C2CN21",
   "barrier": 58,
   "reaction_energy": 15,
   "error": 1,
   "type": "addition"
  },
  {
   "product": "C/C=N/OCCN1C(F)=C2CN21",
   "barrier": 71,
   "reaction_energy": 21,
   "error": 1,
   "type": "addition"
  }
 ]
}

{
 "reactant": "CO[C@H](C)[C@@](C)(Cl)C(S)S",
 "reactions_kcal_mol": [
  {
   "product": "CO[C@H](C)[C@@](C)(Cl)C=S.S",
   "barrier": 50,
   "reaction_energy": 19,
   "error": 1,
   "type": "loss of hydrogen sulfide"
  },
  {
   "product": "C=C(C(S)S)C(C)OC.Cl",
   "barrier": 56,
   "reaction_energy": 19,
   "error": 1,
   "type": "loss of hydrogen chloride"
  },
  {
   "product": "COC(C)C(C)=C(S)S.Cl",
   "barrier": 57,
   "reaction_energy": 16,
   "error": 1,
   "type": "loss of hydrogen chloride"
  },
  {
   "product": "CS[C@H](S)[C@](C)(Cl)[C@@H](C)O",
   "barrier": 72,
   "reaction_energy": -10,
   "error": 1
  },
  {
   "product": "C=CC(C)(Cl)C(S)S.CO",
   "barrier": 74,
   "reaction_energy": 20,
   "error": 1,
   "type": "loss of methanol"
  },
  {
   "product": "CO[C@H](C)[C@@H](C)Cl.S=CS",
   "barrier": 83,
   "reaction_energy": 16,
   "error": 1
  }
 ]
}

{
 "reactant": "N#C/C(=C/O)C1(CF)C=CO1",
 "reactions_kcal_mol": [
  {
   "product": "N#CC(=C/O)/C(=C/C=O)CF",
   "barrier": 20,
   "reaction_energy": -18,
   "error": 1,
   "type": "ring opening"
  },
  {
   "product": "N#CC(=C/O)/C(=C\\C=O)CF",
   "barrier": 35,
   "reaction_energy": -18,
   "error": 1,
   "type": "ring opening"
  },
  {
   "product": "OC=C=C=NC1C=C(CF)O1",
   "barrier": 72,
   "reaction_energy": 43,
   "error": 1,
   "type": "[3,3] sigmatropic shift"
  }
 ]
}

{
 "reactant": "C=[N+]=[N-].N#CC/C=C/[N+](=O)[O-]",
 "reactions_kcal_mol": [
  {
   "product": "N#CC[C@H]1CN=N[C@@H]1[N+](=O)[O-]",
   "barrier": 8,
   "reaction_energy": -35,
   "error": 1,
   "type": "[3+2] cycloaddition"
  },
  {
   "product": "N#CC[C@H]1N=NC[C@@H]1[N+](=O)[O-]",
   "barrier": 11,
   "reaction_energy": -38,
   "error": 1,
   "type": "[3+2] cycloaddition"
  },
  {
   "product": "O=[N+]([O-])/C=C/CC1=NCN=N1",
   "barrier": 22,
   "reaction_energy": -26,
   "error": 1,
   "type": "[3+2] cycloaddition"
  },
  {
   "product": "N#CC/C=C/N([O-])OC[N+]#N",
   "barrier": 27,
   "reaction_energy": 3,
   "error": 1,
   "type": "addition"
  },
  {
   "product": "C=[N+]=NC(=[N-])C/C=C/[N+](=O)[O-]",
   "barrier": 38,
   "reaction_energy": 35,
   "error": 1,
   "type": "addition"
  }
 ]
}

{
 "reactant": "NC1(OP)OCN[SiH2]1",
 "reactions_kcal_mol": [
  {
   "product": "NP.O=C1OCN[SiH2]1",
   "barrier": 35,
   "reaction_energy": 4,
   "error": 1
  },
  {
   "product": "N=C1OCN[SiH2]1.OP",
   "barrier": 37,
   "reaction_energy": 10,
   "error": 1
  },
  {
   "product": "NC(=O)[SiH2]NCOP",
   "barrier": 39,
   "reaction_energy": -20,
   "error": 1
  },
  {
   "product": "NC1=[SiH]NCO1.OP",
   "barrier": 45,
   "reaction_energy": 27,
   "error": 1
  },
  {
   "product": "N=C(OP)[SiH2]NCO",
   "barrier": 49,
   "reaction_energy": -4,
   "error": 1
  }
 ]
}

{
 "reactant": "CC([SiH3])C(=O)F",
 "reactions_kcal_mol": [
  {
   "product": "CC=C=O.F[SiH3]",
   "barrier": 33,
   "reaction_energy": 1,
   "error": 1
  },
  {
   "product": "C/C=C(\\F)O[SiH3]",
   "barrier": 37,
   "reaction_energy": 2,
   "error": 1,
   "type": "[1,3] shift of a group"
  },
  {
   "product": "CC([SiH3])=C=O.F",
   "barrier": 56,
   "reaction_energy": 25,
   "error": 1,
   "type": "loss of hydrogen fluoride"
  },
  {
   "product": "C/C([SiH3])=C(/O)F",
   "barrier": 72,
   "reaction_energy": 21,
   "error": 1,
   "type": "[1,3] hydrogen shift"
  }
 ]
}

{
 "reactant": "CNC.O=[N+]([O-])/C=C\\[SiH3]",
 "reactions_kcal_mol": [
  {
   "product": "C=NC.[O-]/[N+](O)=C\\C[SiH3]",
   "barrier": 27,
   "reaction_energy": 5,
   "error": 1
  },
  {
   "product": "CN(C)C(C[SiH3])[N+](=O)[O-]",
   "barrier": 38,
   "reaction_energy": -24,
   "error": 1,
   "type": "addition"
  },
  {
   "product": "C=[NH+]C.[O-]N(O)/C=C\\[SiH3]",
   "barrier": 41,
   "reaction_energy": 40,
   "error": 2,
   "type": "hydrogen transfer between molecules"
  }
 ]
}

{
 "reactant": "[CH2+]c1ccc(C2CO2)cc1",
 "reactions_kcal_mol": [
  {
   "product": "C1=CC2(C3CO3)C=C[C+]1C2",
   "barrier": 74,
   "reaction_energy": 72,
   "error": 1,
   "type": "ring closure (ring of 5)"
  }
 ]
}